Calculated reaction energies (electronic energies, gas phase; relative to separate molecules; products apart, ions in contact; closed-shell steps only; machine-learned potential)

reactant: N#CSC1=CCCN=C1F
product: N#CSC1=C(F)N=CCC1
reaction energy: 15 ± 3 kJ/mol

reactant: N#CSC1=CCCN=C1F
product: C=C/C(SC#N)=C(/F)N=C
reaction energy: 107 ± 3 kJ/mol

reactant: N#CSC1=CCCN=C1F
product: N=[C-]/[S+]=C1\C=CCN=C1F
reaction energy: 188 ± 3 kJ/mol

reactant: N#CSC1=CCCN=C1F
product: N#CSC1=C(F)NCC=C1
reaction energy: 25 ± 3 kJ/mol

reactant: N#CSC1=CCCN=C1F
product: N#CSC1=C(F)N2CC2C1
reaction energy: 107 ± 3 kJ/mol

reactant: CCO[C@@]1(C)S[C@H]1SC
product: CCOC(C)C(=S)SC
reaction energy: -39 ± 3 kJ/mol

reactant: CCO[C@@]1(C)S[C@H]1SC
product: CCOC(SC)C(C)=S
reaction energy: 0 ± 3 kJ/mol

reactant: CCO[C@@]1(C)S[C@H]1SC
product: C=C(OCC)C(S)SC
reaction energy: 10 ± 3 kJ/mol

reactant: CCO[C@@]1(C)S[C@H]1SC
product: CCO/C(C)=C(/S)SC
reaction energy: 15 ± 3 kJ/mol

reactant: CCO[C@@]1(C)S[C@H]1SC
product: CCOC(=S)C(C)SC
reaction energy: -57 ± 3 kJ/mol

reactant: O=C[C@H]1[C@@H]2C[C@H]1NCS2
product: C=N[C@@H]1C[C@H](S)[C@@H]1C=O
reaction energy: 48 ± 3 kJ/mol

reactant: O=C[C@H]1[C@@H]2C[C@H]1NCS2
product: C=CNCS/C=C\C=O
reaction energy: 28 ± 3 kJ/mol

reactant: O=C[C@H]1[C@@H]2C[C@H]1NCS2
product: O/C=C/C1CC=NCS1
reaction energy: -17 ± 3 kJ/mol

reactant: O=C[C@H]1[C@@H]2C[C@H]1NCS2
product: [O-]/C=C/C1CC=[NH+]CS1
reaction energy: 190 ± 9 kJ/mol

reactant: O=C[C@H]1[C@@H]2C[C@H]1NCS2
product: [O-]/C=C/C1CC=[S+]CN1
reaction energy: 192 ± 9 kJ/mol

reactant: O=C[C@H]1[C@@H]2C[C@H]1NCS2
product: O=C[C@H]1C=C[C@H]1NCS
reaction energy: 81 ± 3 kJ/mol

reactant: O=C[C@H]1[C@@H]2C[C@H]1NCS2
product: C[C@@H]1SCN=C[C@H]1C=O
reaction energy: -52 ± 3 kJ/mol

reactant: CC1CON=C(Cl)CO1
product: C=C(C)OCC(Cl)N=O
reaction energy: 77 ± 3 kJ/mol

reactant: CC1CON=C(Cl)CO1
product: C=C(Cl)NOCC(C)=O
reaction energy: 3 ± 3 kJ/mol

reactant: CC1CON=C(Cl)CO1
product: C=CCO/N=C(/Cl)CO
reaction energy: 37 ± 3 kJ/mol

reactant: CC1CON=C(Cl)CO1
product: C=C(C)OC/C(Cl)=N\O
reaction energy: 9 ± 3 kJ/mol

reactant: CC1CON=C(Cl)CO1
product: CC(C)O/C=C(/Cl)N=O
reaction energy: 55 ± 3 kJ/mol

reactant: CC1CON=C(Cl)CO1
product: C/C=C/O/N=C(/Cl)CO
reaction energy: 25 ± 3 kJ/mol

reactant: C1=NOC1
product: C#N.C=O
reaction energy: -140 ± 1 kJ/mol

reactant: C1=NOC1
product: [C]1CON1
reaction energy: 163 ± 1 kJ/mol

reactant: C[C@@]1(NCNP)C[C@@H]1CS
product: CC1(CCCS)NCNP1
reaction energy: -114 ± 3 kJ/mol

reactant: C[C@@]1(NCNP)C[C@@H]1CS
product: CN[C@]1(C)C[C@@H]1CS.N=P
reaction energy: 104 ± 3 kJ/mol

reactant: C[C@@]1(NCNP)C[C@@H]1CS
product: CC(C)(/C=C/S)NCNP
reaction energy: -27 ± 3 kJ/mol

reactant: C[C@@H]1C[C@H](F)[C@H](O)N1C
product: CN[C@H](C)C[C@H](F)C=O
reaction energy: 57 ± 3 kJ/mol

reactant: C[C@@H]1C[C@H](F)[C@H](O)N1C
product: C[C@@H]1C=C[C@H](O)N1C.F
reaction energy: 57 ± 3 kJ/mol

reactant: C[C@@H]1C[C@H](F)[C@H](O)N1C
product: C/N=C/[C@@H](F)C[C@@H](C)O
reaction energy: 54 ± 3 kJ/mol

reactant: CCN(C)/C(F)=C/CCP
product: C/N=C(/F)CCCP.C=C
reaction energy: 63 ± 3 kJ/mol

reactant: CCN(C)/C(F)=C/CCP
product: C/C=C(\F)N(C)CC.C=P
reaction energy: 101 ± 3 kJ/mol

reactant: CCN(C)/C(F)=C/CCP
product: C=C.CN/C(F)=C/CCP
reaction energy: 89 ± 3 kJ/mol

reactant: C=C=CCCP.CO/C(Br)=C\O
product: COC(Br)(C=O)/C(C)=C/CCP
reaction energy: -194 ± 4 kJ/mol

reactant: C=C=CCCP.CO/C(Br)=C\O
product: C=C[C@@H](CCP)[C@@](Br)(C=O)OC
reaction energy: -183 ± 4 kJ/mol

reactant: N[C@@H]1COC[C@@H](N)N1
product: N=CCOCC(N)N
reaction energy: 54 ± 2 kJ/mol

reactant: N[C@@H]1COC[C@@H](N)N1
product: N.NC1COCC=N1
reaction energy: 55 ± 2 kJ/mol

reactant: N[C@@H]1COC[C@@H](N)N1
product: N[C@@H]1CN[C@H](CO)N1
reaction energy: 1 ± 2 kJ/mol

reactant: N[C@@H]1COC[C@@H](N)N1
product: N.NC1COC=CN1
reaction energy: 55 ± 2 kJ/mol

reactant: N[C@@H]1COC[C@@H](N)N1
product: N=C1COCC(N)N1.[H][H]
reaction energy: 89 ± 2 kJ/mol

reactant: N[C@@H]1COC[C@@H](N)N1
product: C=C(N)NC(N)CO
reaction energy: 11 ± 2 kJ/mol

reactant: N[C@@H]1COC[C@@H](N)N1
product: NC1=NC(N)COC1.[H][H]
reaction energy: 81 ± 2 kJ/mol

reactant: C=C=C(C)Cl.O=C1CNN1S
product: C/C(Cl)=C1\CCNN(S)C1=O
reaction energy: -220 ± 3 kJ/mol

reactant: CNC(F)(CBr)CCF
product: CN/C(=C/CF)CBr.F
reaction energy: 65 ± 3 kJ/mol

reactant: CNC(F)(CBr)CCF
product: C/N=C(/CBr)CCF.F
reaction energy: 63 ± 3 kJ/mol

reactant: CNC(F)(CBr)CCF
product: CNCC(F)(Br)CCF
reaction energy: 36 ± 3 kJ/mol

reactant: CNC(F)(CBr)CCF
product: C/[NH+]=C(\F)CCCF.[Br-]
reaction energy: 1 ± 3 kJ/mol

reactant: CNC(F)(CBr)CCF
product: C=CC(F)(CBr)NC.F
reaction energy: 55 ± 3 kJ/mol

reactant: CNC(F)(CBr)CCF
product: CN/C(=C/Br)CCF.F
reaction energy: 79 ± 3 kJ/mol

reactant: CNC(F)(CBr)CCF
product: C/N=C(\F)CBr.CCF
reaction energy: 75 ± 3 kJ/mol